Retro-[2+2] cycloaddition: 6 computed examples (electronic energies, gas phase; products apart; closed-shell steps only)

(barrier, reaction energy; kJ/mol)
COP1[BH2-][SH+]C1O | BS.CO/P=C\O | 68 ± 2 | +94 ± 2
CNC1(C)ON=C1N | CNC(C)=O.N#CN | 167 ± 2 | -195 ± 2
C=C1C(=N)OC1F | C=C=C=N.O=CF | 210 ± 2 | +124 ± 2
NC1CNS1 | C=N.NC=S | 238 ± 9 | -18 ± 2
CN1CCC1SN | C/N=C/SN.C=C | 266 ± 9 | +48 ± 2
CC[C@H]1[C@H](C)CN1C | C=CC.CC/C=N\C | 279 ± 9 | +68 ± 2